Calculated barriers (gas phase, no zero-point energy; closed-shell steps only; from a machine-learned potential)

**O=C(/C=C(/O)[N+](=O)[O-])CF**
  O=C=CC(=O)CF.O=NO   Ea = 19.8 ± 0.7 kcal/mol
  O=NO/C(=C\C(=O)O)CF   Ea = 52.5 ± 0.8 kcal/mol
  O=NO/C(O)=C\C(=O)CF   Ea = 58.1 ± 0.8 kcal/mol
  C#CO.O=NOC(=O)CF   Ea = 70.8 ± 0.7 kcal/mol

* * *

**C=CP[C@@](C)(OC)[C@H](C)O**
  C=C/P=C(\C)C(C)O.CO   Ea = 61.2 ± 0.7 kcal/mol
  C=C[PH]#CC.CC=O.CO   Ea = 78.1 ± 0.7 kcal/mol

* * *

**C=C(F)C#CC(S)OC**
  C=C(F)C#CC=S.CO   Ea = 38.9 ± 0.6 kcal/mol
  C=C(F)C=C=CS.C=O   Ea = 48.5 ± 0.6 kcal/mol
  COC=C=C=C(F)CS   Ea = 60.9 ± 0.6 kcal/mol
  C=C(F)/C=C1/SC1OC   Ea = 62.6 ± 0.6 kcal/mol
  C=C=C=C(F)C(S)OC   Ea = 73.0 ± 0.6 kcal/mol

* * *

**C#CC(=S)C1(C=S)CNO1**
  C#CC(=S)/C(=C/S)ON=C   Ea = 26.9 ± 0.7 kcal/mol
  C#CC(=S)C(=O)C=S.C=N   Ea = 41.5 ± 2.1 kcal/mol
  C1=C[C@@H]2SSC=1[C@@]21CNO1   Ea = 47.4 ± 0.8 kcal/mol

* * *

**CN/C(C)=N/CCC(C)C**
  C/N=C(\C)NCCC(C)C   Ea = 44.9 ± 0.7 kcal/mol
  C.CNC1=NCCC1(C)C   Ea = 107.5 ± 2.1 kcal/mol

* * *

**CCC(=O)C(=O)C=N**
  C/C=C1\OC(N)C1=O   Ea = 49.0 ± 0.6 kcal/mol
  CC/C(O)=C(\[O-])C#[NH+]   Ea = 60.2 ± 2.1 kcal/mol
  C/C=C(/O)C(=O)C=N   Ea = 73.2 ± 0.6 kcal/mol
  CCC(=O)C(O)=C=N   Ea = 73.8 ± 0.6 kcal/mol
  C/C=C(\O)C(=O)C=N   Ea = 75.8 ± 0.6 kcal/mol
  CCC(=O)C1(O)C=N1   Ea = 89.9 ± 0.6 kcal/mol